Isomers by computed energy, kcal/mol (gas phase, no zero-point energy; best shapes found; from a machine-learned potential, ±0.6 kcal/mol)

CC[C@@](C)(Br)[C@]1(C)CS1 < CCC(C)(Br)/C(C)=C/S < C=C(CS)C(C)(Br)CC
0.0, 3.3, 7.0

C/C([SiH2]CO)=C1\CCCCN1 < C=CCCC(=N)C(C)[SiH2]CO < C=N/C(CCC)=C(/C)[SiH2]CO
0.0, 14.8, 20.5

O=C(CC(F)F)OCS < O/C(=C\C(F)F)OCS < O/C(=C/C(F)F)OCS
0.0, 25.2, 29.1

CNCC(=O)SC < CNCC(=S)OC < C/N=C(\OC)SC < COC1(SC)CN1
0.0, 13.3, 14.9, 33.4

CC1ON=C1C(=O)Br < C/C=C(/N=O)C(=O)Br < CC1OC(Br)=C1N=O
0.0, 7.1, 31.9

CC(=O)COC(=O)COO < C/C(O)=C\OC(=O)COO < C=C1COC(O)(COO)O1 < CC(=O)COC1(O)COO1
0.0, 17.2, 20.0, 22.9